Computed reactions, easiest found (electronic energies, gas phase; relative to separate molecules; products apart, ions in contact; closed-shell steps only; machine-learned potential)

# CO[C@H]1C[C@@](C)(N)CS1

| product | reaction energy (kcal/mol) | barrier (kcal/mol) | kind |
|---|---|---|---|
| COC1C=C(C)CS1.N | 13 ± 1 | 69 ± 1 | loss of ammonia |
| C=C(N)CC(OC)SC | 14 ± 1 | 82 ± 1 |  |
| COC(CC(C)=N)SC | 13 ± 1 | 95 ± 1 |  |

---

# C[Si](C)(C)[C@H](F)C[C@H]1CO1

| product | reaction energy (kcal/mol) | barrier (kcal/mol) | kind |
|---|---|---|---|
| CC(=O)CC(F)[Si](C)(C)C | -29 ± 1 | 61 ± 2 |  |
| C[Si](C)(C)C(F)/C=C\CO | -10 ± 1 | 62 ± 1 |  |

---

# CC1CCN(C)C1=C=O

| product | reaction energy (kcal/mol) | barrier (kcal/mol) | kind |
|---|---|---|---|
| CC1CC=[N+](C)/C1=C/[O-] | 3 ± 1 | 57 ± 1 | [1,4] hydrogen shift |
| C=NCCC(C)C#CO | 32 ± 1 | 64 ± 1 |  |
| C=NCCC(C)C=C=O | 4 ± 1 | 78 ± 2 |  |
| C=CC(C)C(=C=O)NC | 12 ± 1 | 78 ± 1 |  |
| C=CCCN(C)C=C=O | 20 ± 1 | 80 ± 2 |  |

---

# COC(N)C(=O)C#C/C=N\N

| product | reaction energy (kcal/mol) | barrier (kcal/mol) | kind |
|---|---|---|---|
| CO.N=CC(=O)C#C/C=N\N | 16 ± 1 | 59 ± 1 | loss of methanol |

---

# O=C(CS)O/N=C/c1ccccc1

| product | reaction energy (kcal/mol) | barrier (kcal/mol) | kind |
|---|---|---|---|
| N#Cc1ccccc1.O=C(O)CS | -33 ± 1 | 39 ± 1 |  |
| O=CC[S-].O=[N+]=Cc1ccccc1 | 68 ± 2 | 96 ± 2 |  |

---

# C=NOC(=O)CB(O)O

| product | reaction energy (kcal/mol) | barrier (kcal/mol) | kind |
|---|---|---|---|
| C=NOC(=C)OB(O)O | 1 ± 1 | 35 ± 1 | [1,3] shift of a group |
| C#N.O=C(O)CB(O)O | -33 ± 1 | 38 ± 1 | loss of hydrogen cyanide |
| O=C1CB(O)OCNO1 | 1 ± 1 | 55 ± 1 |  |
| C=NOC(C)=O.O=BO | 27 ± 1 | 67 ± 1 |  |

---

# O=NSCO.O=c1[nH]c(P)cs1

| product | reaction energy (kcal/mol) | barrier (kcal/mol) | kind |
|---|---|---|---|
| O=C1NC(=P)C=[S+]1.[O-]NSCO | 22 ± 2 | 30 ± 2 | hydrogen transfer between molecules |
| O=c1[nH]c([PH]#[N+][O-])cs1.OCS | 2 ± 2 | 34 ± 2 |  |

---

# C=C([C@H]([SiH3])CC)[C@](C)(O)OC

| product | reaction energy (kcal/mol) | barrier (kcal/mol) | kind |
|---|---|---|---|
| C=C(C(C)=O)C([SiH3])CC.CO | 7 ± 1 | 44 ± 1 | loss of methanol |
| C=O.CCC([SiH3])/C(C)=C(/C)O | 15 ± 1 | 48 ± 1 | loss of formaldehyde |
| C=C(O)C(=C)C([SiH3])CC.CO | 20 ± 1 | 65 ± 1 | loss of methanol |
| C=CC([SiH3])CC.COC(C)=O | -3 ± 1 | 78 ± 1 |  |
| C=C([SiH2]CCC)C(C)(O)OC | -9 ± 1 | 104 ± 2 |  |
| C#CC(C)(O)OC.CCC[SiH3] | 39 ± 1 | 116 ± 1 |  |

---

# CBC#CCC(C)=O

| product | reaction energy (kcal/mol) | barrier (kcal/mol) | kind |
|---|---|---|---|
| CBC#C/C=C(\C)O | 3 ± 1 | 59 ± 1 | [1,3] hydrogen shift |
| CBc1ccc(C)o1 | -29 ± 1 | 62 ± 1 |  |
| C=C(O)CC#CBC | 11 ± 1 | 70 ± 1 | [1,3] hydrogen shift |
| C=C=CBC.C=C=O | 32 ± 1 | 72 ± 1 | loss of ketene |
| CBC1=C=CC(C)O1 | 50 ± 1 | 72 ± 1 |  |
| CBC1=CCC(=O)C1 | -23 ± 1 | 87 ± 1 |  |

---

# O/N=C1/CC(O)=CCSS1

| product | reaction energy (kcal/mol) | barrier (kcal/mol) | kind |
|---|---|---|---|
| O=NC(=S)C/C(O)=C\CS | 42 ± 1 | 51 ± 1 |  |
| ONC(=S)C/C(O)=C\C=S | 6 ± 1 | 54 ± 1 |  |
| O=C1CCSS/C(=N\O)C1 | -11 ± 1 | 61 ± 1 | [1,3] hydrogen shift |
| O=N[C@]12C[C@@]1(O)CCSS2 | 28 ± 1 | 71 ± 1 |  |
| O.O/N=C1/C=C=CCSS1 | 35 ± 1 | 83 ± 1 | loss of water |
| C/C(=N/O)SSCC=C=O | 11 ± 1 | 96 ± 1 |  |

---

# C=NOC(=O)CS

| product | reaction energy (kcal/mol) | barrier (kcal/mol) | kind |
|---|---|---|---|
| C#N.O=C(O)CS | -33 ± 1 | 34 ± 1 | loss of hydrogen cyanide |
| C=NO.O=C1CS1 | 31 ± 1 | 49 ± 1 |  |
| C=NO/C(O)=C/S | 18 ± 1 | 71 ± 1 | [1,3] hydrogen shift |

---

# C=C=C(S)C(O)CC

| product | reaction energy (kcal/mol) | barrier (kcal/mol) | kind |
|---|---|---|---|
| CC#CS.CCC=O | 14 ± 1 | 43 ± 1 |  |
| C=CC(=S)C(O)CC | -18 ± 1 | 47 ± 1 | [1,3] hydrogen shift |
| CCC(O)C1=C(C)S1 | 9 ± 1 | 54 ± 1 |  |
| C/C=C/O.CC#CS | 22 ± 1 | 59 ± 1 |  |
| CCC1OC(C)=C1S | -7 ± 1 | 76 ± 1 |  |
| C=C=CS.CCC=O | 16 ± 1 | 80 ± 1 |  |
| C=C=C(S)C=O.CC | 10 ± 1 | 88 ± 1 | loss of ethane |